Calculated reactions (electronic energies, gas phase; closed-shell steps only; from a machine-learned potential)

CC(=O)[S+]=C=[N:2][CH2:1][CH2:3]C>>CC(=O)[S+]=C=[NH:2].C[CH:3]=[CH2:1]
broken C1-N2, C3-H4; formed N2-H4
Ea = 43.2 ± 0.6 kcal/mol

CC[CH2:1]N=C=[S+]C(C)=[O:2]>>CC/[CH:1]=N\[C]SC(C)=[OH+:2]
broken C1-H3; formed H3-O2
Ea = 58.6 ± 0.6 kcal/mol

CC([S+]=[C:2]=[N:1]CC[CH3:3])=[O:4]>>CC1=[S+][CH:2]2[N:1](CC[CH2:3]2)[O:4]1
broken C3-H5; formed N1-O4, C2-C3, C2-H5
Ea = 60.1 ± 0.6 kcal/mol

CCCN=C=[S+]C([CH3:1])=[O:2]>>CCCN=C=[S+]C(=[CH2:1])[OH:2]
broken C1-H3; formed O2-H3
Ea = 79.4 ± 0.7 kcal/mol

* * *

OC[C@@H]1C=CC2=CC=[CH:1][C@H:2]21>>OCC1C=CC2=[C:2]1[CH2:1]C=C2
broken C2-H3; formed C1-H3
Ea = 27.5 ± 0.4 kcal/mol

C1=C[C@@H]2C(=C1)[CH:2]=C[C@H:1]2[CH2:3][OH:4]>>C1=CC2C(=C1)[CH2:2]C=[CH:1]2.[CH2:3]=[O:4]
broken C1-C3, O4-H5; formed C2-H5
Ea = 55.0 ± 0.4 kcal/mol

C1=C[C@@H]2C(=C1)C=C[C@H:1]2[CH2:2][OH:3]>>C1=CC2C(=C1)C=C[CH2:1]2.[CH2:2]=[O:3]
broken C1-C2, O3-H4; formed C1-H4
Ea = 94.1 ± 0.4 kcal/mol

* * *

CB[C:2](C=[CH2:1])(C(N)N)[CH2:3][SH:4]>>CB/[C:2](=C/[CH3:1])C(N)N.[CH2:3]=[S:4]
broken C2-C3, S4-H5; formed C1-H5
Ea = 36.1 ± 0.7 kcal/mol

C=[CH:1][C:2](CS)(C(N)N)[BH:3]C>>C=[CH:1][B:3](C)[CH:2](CS)C(N)N
broken C1-C2, B3-H4; formed C1-B3, C2-H4
Ea = 48.3 ± 0.7 kcal/mol

C[BH:3][C:2](C=[CH2:1])(C(N)N)[CH2:4]S>>C[BH:3][CH:4](S)/[C:2](=C\[CH3:1])C(N)N
broken C2-B3, C4-H5; formed C1-H5, B3-C4
Ea = 71.8 ± 0.8 kcal/mol

* * *

CC1(C)OC[CH2:4][O:3][CH:2]1C#[CH:1]>>CC(C)(OC[CH:4]=[O:3])[CH:2]=C=[CH2:1]
broken C2-O3, C4-H5; formed C1-H5
Ea = 53.7 ± 0.4 kcal/mol

C[C:3]1([CH3:4])OCCO[CH:2]1C#[CH:1]>>C[C:3](OCCO[CH:2]=C=[CH2:1])=[CH2:4]
broken C2-C3, C4-H5; formed C1-H5
Ea = 69.2 ± 0.4 kcal/mol

C#CC1O[CH2:1][CH2:2][O:3]C1(C)C>>C#CC(O[CH:1]=[CH2:2])C(C)(C)[OH:3]
broken C1-H4, C2-O3; formed O3-H4
Ea = 88.7 ± 0.4 kcal/mol

C#CC1C(C)(C)O[CH2:3][CH2:2][O:1]1>>C#CC(C(C)(C)O[CH:3]=[CH2:2])[OH:1]
broken O1-C2, C3-H4; formed O1-H4
Ea = 92.0 ± 2.0 kcal/mol

C[C:5]1(C)[CH:2](C#[CH:1])OC[CH2:3][O:4]1>>C1=[CH:1][CH2:3]CO[CH:2]=1.C[C:5](C)=[O:4]
broken C2-C5, C3-O4; formed C1-C3
Ea = 96.8 ± 0.4 kcal/mol

* * *

NO[CH:1]=C=[N:2][CH:3](Cl)[CH2:4]Br>>Cl/[CH:3]=[CH:4]/Br.NO[CH2:1]C#[N:2]
broken N2-C3, C4-H5; formed C1-H5
Ea = 40.2 ± 0.7 kcal/mol

ClC(CBr)[N:4]=C=[CH:3][O:2][NH2:1]>>ClC(CBr)[NH:4]C#[CH:3].[NH:1]=[O:2]
broken N1-H5, O2-C3; formed N4-H5
Ea = 54.0 ± 0.7 kcal/mol

* * *

N#Cc1ccc([C@@H]2C=C[C:1]3=CC=C[C@@H:2]23)cc1>>N#Cc1ccc([C@@H]2C=C[C@H:1]3C=CC=[C:2]23)cc1
broken C2-H3; formed C1-H3
Ea = 30.2 ± 1.1 kcal/mol